Easiest reactions found, calculated (gas phase, electronic energies; reactants and products apart; closed-shell steps only)

reaction, reaction energy, barrier (kcal/mol)
C/N=C1\CC1C=S>>C=C1C=CSN1C,-26.5 ± 0.5,29.3 ± 2.1
C/N=C1\CC1C=S>>C=N/C(C)=C\C=S,-24.5 ± 0.5,45.2 ± 2.1
C/N=C1\CC1C=S>>C=N[C@@]12C[C@@H]1[C@@H]2S,+9.0 ± 0.5,50.9 ± 0.6
C/N=C1\CC1C=S>>C/N=C1\C\C1=C\S,+8.2 ± 0.5,59.2 ± 0.5
c1c[nH]c(C2CO2)c1>>OC/C=C1/C=CC=N1,-3.5 ± 0.6,35.5 ± 0.6
c1c[nH]c(C2CO2)c1>>O=CCc1ccc[nH]1,-21.8 ± 0.6,48.4 ± 2.1
c1c[nH]c(C2CO2)c1>>C1=CC(C2CO2)=NC1,+13.7 ± 0.6,49.5 ± 0.6
c1c[nH]c(C2CO2)c1>>C1=C[C@@H]([C@H]2CO2)N=C1,+17.2 ± 0.6,50.8 ± 0.6
c1c[nH]c(C2CO2)c1>>CC(=O)c1ccc[nH]1,-34.8 ± 0.6,63.8 ± 2.1
c1c[nH]c(C2CO2)c1>>C1=CC2NC1=CCO2,+49.2 ± 0.6,71.2 ± 0.6
c1c[nH]c(C2CO2)c1>>O=C/C=C1\CC=CN1,-9.6 ± 0.6,76.2 ± 2.1
OCc1ccc[nH]1>>OCC1C=CC=N1,+14.3 ± 0.5,49.4 ± 0.5
OCc1ccc[nH]1>>OCC1=NCC=C1,+11.5 ± 0.5,50.0 ± 0.5
OCc1ccc[nH]1>>C1=CNC2(C1)CO2,+32.0 ± 0.5,67.0 ± 0.5
OCc1ccc[nH]1>>C=O.c1cc[nH]c1,+21.4 ± 0.5,76.0 ± 0.5
OCc1ccc[nH]1>>C1=CC2(CO2)NC1,+35.0 ± 0.5,79.5 ± 0.5
C[Si]1(C)COCC1=O>>C[Si]1(C)COC1.[C-]#[O+],+14.9 ± 0.6,48.5 ± 0.6
C[Si]1(C)COCC1=O>>C[Si]1(C)COC=C1O,+2.2 ± 0.6,72.0 ± 0.6
C[Si]1(C)COCC1=O>>C=C=O.C[Si]1(C)CO1,+14.7 ± 0.6,74.0 ± 0.6
COC(C)F.NCC(O)[SiH3]>>CCOC.NCC(O)[SiH2]F,-42.2 ± 0.7,46.4 ± 0.7
COC(C)F.NCC(O)[SiH3]>>C.C[C@@H](F)O[SiH2][C@H](O)CN,-46.9 ± 0.7,72.9 ± 0.7
COC(C)F.NCC(O)[SiH3]>>CCF.CO[SiH2]C(O)CN,-30.3 ± 0.7,80.8 ± 0.7
C=C(F)C1=NN1.F/C=C1/NS1>>C=C(F)C(=N)N1[C@@H](F)[C@]12NS2,-62.4 ± 0.8,17.2 ± 0.8
C=C(F)C1=NN1.F/C=C1/NS1>>C=C(F)C1([C@@H](F)[C@H]2NS2)N=N1,-56.1 ± 0.8,24.2 ± 0.8
C=C(F)C1=NN1.F/C=C1/NS1>>C[C@@](F)(C1=NN1)[C@H](F)C1=NS1,-31.9 ± 0.8,24.4 ± 0.8
C=C(F)C1=NN1.F/C=C1/NS1>>C=C(F)C1=NN1[C@@H](F)[C@H]1NS1,-38.5 ± 0.8,25.2 ± 0.8
C=C(F)C1=NN1.F/C=C1/NS1>>C[C@@](F)(C1=NN1)[C@@H](F)C1=NS1,-32.5 ± 0.8,25.4 ± 0.8
C=C(F)C1=NN1.F/C=C1/NS1>>FC1=C2NN2[C@@H](F)[C@@]2(C1)NS2,-43.8 ± 0.8,26.7 ± 0.8
C=C(F)C1=NN1.F/C=C1/NS1>>FC1=C2NN2[C@@]2(NS2)[C@H](F)C1,-40.9 ± 0.8,29.3 ± 0.8
C=C=NCCC.N=C=C1C=NC1>>CCC/N=C/CC1(C#N)C=NC1,-55.9 ± 0.8,30.8 ± 0.8
C=C=NCCC.N=C=C1C=NC1>>CCC/N=C/CC1N=CC1=C=N,-33.5 ± 0.8,38.4 ± 0.9
C=C=NCCC.N=C=C1C=NC1>>CCC/N=C(\C)C1N=CC1=C=N,-34.4 ± 0.8,41.9 ± 0.8
C[O+](C[SiH3])[B-](F)(F)F>>COB(F)F.C[SiH2]F,-31.5 ± 0.6,36.0 ± 0.6
C[O+](C[SiH3])[B-](F)(F)F>>COB(F)F.FC[SiH3],+30.7 ± 0.6,59.5 ± 0.6
C[O+](C[SiH3])[B-](F)(F)F>>CF.FB(F)OC[SiH3],+20.5 ± 0.6,67.0 ± 0.6
C[O+](C[SiH3])[B-](F)(F)F>>C.F[SiH2]COB(F)F,-36.6 ± 0.6,70.6 ± 0.6
C[O+](C[SiH3])[B-](F)(F)F>>F[B-](F)(F)[O+]1C[SiH2]C1.[H][H],+28.7 ± 0.6,82.8 ± 0.6
C=CC[C@@]12CN(N1)[C@@H]2O>>C[C@H]1C[C@@]23CN(N2)[C@@H]3O1,+13.4 ± 0.6,68.2 ± 0.6
O=C(O)Cc1ccc(Br)[nH]1>>O=C(O)CC1C=CC(Br)=N1,+12.1 ± 0.7,48.8 ± 0.7
O=C(O)Cc1ccc(Br)[nH]1>>O.O=C=Cc1ccc(Br)[nH]1,+38.4 ± 0.7,76.6 ± 0.7
O=C(O)Cc1ccc(Br)[nH]1>>Cc1ccc(Br)[nH]1.O=C=O,-4.6 ± 0.7,78.4 ± 0.7
O=C(O)Cc1ccc(Br)[nH]1>>[O-]/C(O)=C\C1=CC=C(Br)[NH2+]1,+47.2 ± 0.7,82.5 ± 0.7
C#Cc1ccc[nH]1>>C#CC1=NCC=C1,+16.8 ± 0.5,50.5 ± 0.5
C#Cc1ccc[nH]1>>C#CC1C=CC=N1,+22.1 ± 0.5,52.9 ± 0.5
C#Cc1ccc[nH]1>>C=C=C1C=CC=N1,+12.5 ± 0.5,77.8 ± 0.5
ClCCC1=C2OCC2C1>>C=CCC(=C=O)CCCl,-54.4 ± 0.6,16.7 ± 0.6
ClCCC1=C2OCC2C1>>C=C(CCCl)C1=CCO1,-38.5 ± 0.6,23.4 ± 0.6